Computed activation energies (electronic energies, gas phase; from a machine-learned potential, ±0.03 eV)

**Fc1ccc(N2CC2S)cc1**
→ Fc1ccc(NCC=S)cc1: barrier 1.36 eV
→ FC1=CC/C(=N/CC=S)C=C1: barrier 1.54 eV